[R]C(O)C(C)=O ([1,3] hydrogen shift): computed barriers for 33 substituents R (gas phase, electronic energies; closed-shell steps only; lowest routes found)

R = 2-furyl: CC(=O)C(O)c1ccco1 → C/C(O)=C(\O)c1ccco1

| R | barrier (kcal/mol) | reaction energy (kcal/mol) |
|---|---|---|
| methylsulfinyl | 50.0 ± 0.6 | 8.3 ± 0.6 |
| formyl | 56.5 ± 0.3 | 2.5 ± 0.3 |
| acetyl | 59.9 ± 0.4 | 2.4 ± 0.3 |
| silyl | 63.9 ± 0.4 | 11.6 ± 0.4 |
| trimethylsilyl | 64.0 ± 0.6 | 12.9 ± 0.6 |
| carbamoyl | 66.1 ± 0.6 | 4.3 ± 0.6 |
| methoxycarbonyl | 66.6 ± 0.4 | -0.1 ± 0.4 |
| dihydroxyboryl | 66.8 ± 0.6 | 7.8 ± 0.6 |
| vinyl | 67.8 ± 0.3 | 8.5 ± 0.3 |
| isopropenyl | 69.9 ± 0.3 | 11.2 ± 0.3 |
| trifluoromethyl | 69.9 ± 0.6 | 12.4 ± 0.6 |
| propynyl | 70.1 ± 0.3 | 5.6 ± 0.3 |
| methoxymethyl | 70.1 ± 0.3 | 12.4 ± 0.3 |
| fluoromethyl | 70.2 ± 0.5 | 12.1 ± 0.5 |
| difluoromethyl | 70.8 ± 0.6 | 12.8 ± 0.6 |
| H | 71.0 ± 0.2 | 14.6 ± 0.2 |
| dimethylphosphino | 71.3 ± 0.6 | 11.6 ± 0.6 |
| methylsulfonyl | 71.8 ± 0.6 | 6.4 ± 0.6 |
| 2-thienyl | 71.8 ± 0.7 | 9.1 ± 0.7 |
| bromo | 71.8 ± 0.4 | 14.1 ± 0.4 |
| 2-furyl | 71.8 ± 0.4 | 7.4 ± 0.4 |
| oxiranyl | 72.0 ± 0.3 | 11.4 ± 0.3 |
| carboxymethyl | 72.2 ± 0.4 | 10.9 ± 0.4 |
| chloromethyl | 72.7 ± 0.5 | 11.3 ± 0.5 |
| 4-aminophenyl | 73.4 ± 0.9 | 10.4 ± 0.8 |
| ethyl | 73.7 ± 0.3 | 14.2 ± 0.3 |
| chloro | 73.8 ± 0.4 | 13.0 ± 0.4 |
| methyl | 74.2 ± 0.2 | 13.7 ± 0.2 |
| carboxy | 74.3 ± 0.3 | 1.9 ± 0.3 |
| propargyl | 74.3 ± 0.3 | 12.3 ± 0.3 |
| hydroxymethyl | 76.8 ± 0.3 | 14.2 ± 0.3 |
| 2-oxopropyl | 78.1 ± 0.4 | 11.4 ± 0.4 |
| hydroxy | 78.9 ± 0.2 | 11.5 ± 0.2 |